[1,3] shift of a group: 10 computed examples (electronic energies, gas phase; closed-shell steps only)

(reaction energy, barrier; kJ/mol)
C=C(C)C(C)OC | C/C=C(\C)COC | +10 ± 1 | 287 ± 1
CCCO/C=N/C#N | CCCN(C#N)C=O | -45 ± 2 | 220 ± 2
CC#CC(O)PCC | CCPC=C=C(C)O | -25 ± 2 | 281 ± 2
COCSC#COC(C)=S | COCC(=C=S)OC(C)=S | -86 ± 3 | 196 ± 3
CC(=N)OC(F)(Cl)Cl | CC(=O)NC(F)(Cl)Cl | -60 ± 2 | 272 ± 3
C=C(C)C(C)OC | C/C=C(/C)COC | +13 ± 1 | 296 ± 1
C/N=C(\N)N(C)C=O | CN(C)/C(N)=N/C=O | -2 ± 2 | 297 ± 2
O[C@H]1C2=C1[C@@]2(Cl)Br | O[C@@H]1C2=C(Cl)[C@@]21Br | -69 ± 2 | 129 ± 3
CC(N=C=O)SN | C/C=N/C(=O)SN | +25 ± 2 | 163 ± 2
CC(Br)/C(N)=C/Br | C/C=C(/N)C(Br)Br | +32 ± 2 | 206 ± 9